Calculated reaction path (electronic energies, gas phase; ±0.02 eV)

NC/C(F)=C(/Cl)N=O → N/C=C(F)/C(Cl)=N\O ([1,5] hydrogen shift)

Start (Å)
N -0.401 -0.258 1.968
C -0.350 0.384 0.666
C 0.002 -0.609 -0.400
F -0.047 -1.875 -0.020
C 0.415 -0.356 -1.661
Cl 0.884 -1.614 -2.721
N 0.619 0.941 -2.204
O 0.058 1.841 -1.595
H -0.643 0.426 2.669
H 0.498 -0.643 2.222
H -1.330 0.802 0.437
H 0.353 1.221 0.577

Saddle point (Å), 0.64 eV above the start
N -0.494 -0.141 1.948
C -0.499 0.247 0.586
C -0.041 -0.707 -0.359
F 0.359 -1.885 0.109
C 0.364 -0.356 -1.654
Cl 0.816 -1.572 -2.774
N 0.747 0.890 -1.936
O 0.361 1.826 -1.150
H -0.654 0.640 2.564
H 0.345 -0.627 2.222
H -1.421 0.746 0.289
H 0.172 1.201 0.091

Product (Å), -0.91 eV from the start
N -0.914 -0.486 1.895
C -0.644 -0.019 0.634
C 0.286 -0.541 -0.177
F 1.043 -1.561 0.288
C 0.511 -0.178 -1.573
Cl 0.571 -1.490 -2.692
N 0.660 0.990 -2.074
O 0.674 2.044 -1.179
H -1.346 0.153 2.534
H -0.224 -1.091 2.306
H -1.277 0.770 0.254
H 0.716 1.670 -0.282

Bond lengths, start to saddle to product (Å; atoms in order): C2–H12 1.10, 1.27, 2.35; O8–H12 2.28, 1.40, 0.97